Isomers by computed energy, kcal/mol (gas phase, no zero-point energy; best shapes found)

| isomer | energy |
|---|---|
| C[C@H]1C=C(F)[C@@H](N)O1 | 0.0 |
| CC(/C=C/F)OC=N | 6.3 ± 0.6 |
| CC(O)/C=C(/F)C=N | 6.9 ± 0.6 |

| isomer | energy |
|---|---|
| CCC(N)(O)C1OCCO1 | 0.0 |
| C=CO[C@H](O)[C@](N)(O)CC | 1.8 ± 0.7 |
| C[CH-]C([NH3+])(O)C1OCCO1 | 71.8 ± 0.7 |

| isomer | energy |
|---|---|
| CC[C@H]1C[C@@H](O)CN1C | 0.0 |
| C[C@H]1[C@@H](O)CN(C)[C@H]1C | 0.2 ± 0.6 |
| CCC(C)N(C)/C=C\O | 15.9 ± 0.6 |

| isomer | energy |
|---|---|
| O=CN=S=S | 0.0 |
| N#SSC=O | 19.2 ± 0.4 |
| O1C2SSN12 | 56.5 ± 0.4 |

| isomer | energy |
|---|---|
| CC1OC=CN1C(N)=O | 0.0 |
| CC1OC=CN1C(=N)O | 15.6 ± 0.6 |
| C/C=[N+](\C=C/[O-])C(N)=O | 20.7 ± 0.7 |

| isomer | energy |
|---|---|
| CC1=CC(C(=S)ON)=NOC1 | 0.0 |
| CC1=CONC(C(=S)ON)=C1 | 6.3 ± 0.8 |
| C[C@H]1C=C(C(=S)ON)N2O[C@H]12 | 14.1 ± 0.8 |
| C=C(C)/C=C(\N=O)C(=S)ON | 25.9 ± 0.8 |

| isomer | energy |
|---|---|
| O=C1N=CCNC1(F)F | 0.0 |
| O=C=NC1CNC1(F)F | 0.3 ± 0.6 |
| C=NC(=O)C(F)(F)N=C | 22.3 ± 0.6 |
| [C-]#[N+]C(=O)C(F)(F)NC | 23.8 ± 0.6 |
| OC12N=CCN1C2(F)F | 27.5 ± 0.6 |

| isomer | energy |
|---|---|
| CC(N)(S)NNC(=O)F | 0.0 |
| C[C@]1(N)NN[C@@](O)(F)S1 | 8.7 ± 0.6 |
| N[C@@H]1CS[C@](O)(F)NN1 | 12.5 ± 0.6 |
| CC(N)(S)N/N=C(\O)F | 14.2 ± 0.6 |

| isomer | energy |
|---|---|
| CC(Cl)(C#N)P(F)F | 0.0 |
| CC(F)(C#N)P(F)Cl | 13.0 ± 0.6 |
| CC(F)(F)P(Cl)C#N | 29.4 ± 0.6 |
| CC(F)=C=NP(F)Cl | 29.9 ± 0.6 |
| CC1(F)C2(Cl)N=P12F | 31.4 ± 0.6 |
| CC1(P(F)Cl)N=C1F | 47.4 ± 0.6 |

| isomer | energy |
|---|---|
| O=C[C@@H](Br)C[C@H]1CCNC1 | 0.0 |
| C=NC[C@H](C)C[C@H](Br)C=O | 9.1 ± 0.7 |
| C=NCC(C)C/C(Br)=C\O | 18.7 ± 0.7 |